Computed reactions and their energies (gas phase, electronic energies; products apart; closed-shell steps only; machine-learned potential, ±0.6 kcal/mol)

Reactant: [NH-]/C=C\C=C1/C2O[S+]12
Product: N=C/C=C/C(=S)C=O
Reaction energy: -32.4 kcal/mol

Reactant: [NH-]/C=C\C=C1/C2O[S+]12
Product: N=C[C@@H]1C=C2SO[C@H]21
Reaction energy: 38.6 kcal/mol

Reactant: [NH-]/C=C\C=C1/C2O[S+]12
Product: C1=CNC2OSC2=C1
Reaction energy: -13.3 kcal/mol

* * *

Reactant: COC(F)C(C)(C)F
Product: C=C(C)C(F)OC.F
Reaction energy: 18.4 kcal/mol

Reactant: COC(F)C(C)(C)F
Product: COC(F)=C(C)C.F
Reaction energy: 19.2 kcal/mol

Reactant: COC(F)C(C)(C)F
Product: COC(C)(C)C(F)F
Reaction energy: 4.6 kcal/mol

Reactant: COC(F)C(C)(C)F
Product: COC(F)(F)C(C)C
Reaction energy: -9.9 kcal/mol

Reactant: COC(F)C(C)(C)F
Product: C.CC(C)(F)C(=O)F
Reaction energy: -7.3 kcal/mol

* * *

Reactant: C[C@@H]1OCCO[C@@H]1C(=O)Cl
Product: CC1OCCOC1=C=O.Cl
Reaction energy: 34.0 kcal/mol

Reactant: C[C@@H]1OCCO[C@@H]1C(=O)Cl
Product: C[C@@H]1OCCO[C@@]1(Cl)C=O
Reaction energy: 5.7 kcal/mol

Reactant: C[C@@H]1OCCO[C@@H]1C(=O)Cl
Product: C=COCCO/C=C(\O)Cl
Reaction energy: 37.4 kcal/mol

Reactant: C[C@@H]1OCCO[C@@H]1C(=O)Cl
Product: C=CC(OCCO)C(=O)Cl
Reaction energy: 14.1 kcal/mol

Reactant: C[C@@H]1OCCO[C@@H]1C(=O)Cl
Product: CC1OCCO/C1=C(/O)Cl
Reaction energy: 18.4 kcal/mol

Reactant: C[C@@H]1OCCO[C@@H]1C(=O)Cl
Product: C=CO[C@@H](C)[C@H](O)C(=O)Cl
Reaction energy: 7.9 kcal/mol

Reactant: C[C@@H]1OCCO[C@@H]1C(=O)Cl
Product: CC(C(=O)Cl)C1OCCO1
Reaction energy: -5.2 kcal/mol

* * *

Reactant: C=C1CC(=O)CN1CC
Product: C=C.CC1=NCC(=O)C1
Reaction energy: 15.1 kcal/mol

Reactant: C=C1CC(=O)CN1CC
Product: C=C1C=C([O-])C[NH+]1CC
Reaction energy: 27.5 kcal/mol

Reactant: C=C1CC(=O)CN1CC
Product: C=C1CC(O)=CN1CC
Reaction energy: 13.0 kcal/mol

Reactant: C=C1CC(=O)CN1CC
Product: C=CCC(=O)C/N=C\C
Reaction energy: 16.2 kcal/mol